Addition, calculated (electronic energies, gas phase; relative to separate molecules; closed-shell steps only; ±4 kJ/mol)

(barrier; kJ/mol)
CC1=C(P)C1C.FCC(=S)Cl → CC1=C(P)[C@@]1(C)S[C@@H](Cl)CF: 59
O=C=CNS.S=CO/C=N/Br → O=C(/C=N\S)SCO/C=N/Br: 84
C=C1ONC1=C=S.N1=C(C2=NN2)N1 → CC1(N2N=C2C2=NN2)ONC1=C=S: 88
C=C1NCS1.NOC(=S)Cl → NOC(Cl)SCC1=NCS1: 103
C=C=CC1CN1.N=C/C(Br)=C/S → C=C(C[C@@H]1CN1)[C@@](Br)(C=N)C=S: 119
C/N=C(\F)N=N.C=CCC1CS1 → C=N[C@@](F)(N=N)[C@H](C)C[C@H]1CS1: 126
CC(N)([SiH3])Cl.O=Cc1ccco1 → CC(N)(Cl)[SiH2]OCc1ccco1: 128
C=C(CC)SC.CCCC(S)S → CCC[C@@H](S)S[C@](C)(CC)SC: 157
C#CC1(F)CC1.C[SiH]1CCC1 → C[Si]1(/C=C/C2(F)CC2)CCC1: 173
CC1(C23N=S2N3)CS1.CC1N=C1CBr → CC1NC1(CBr)N1S2=NC12C1(C)CS1: 176
C#CC(=S)CO.O=C=C/C=N/O → C#CC(=S)COC(=O)C/C=N/O: 177
C=C1CC1(O)P.N#CN1NC(=O)S1 → O=C1NN(/C=N/CC2=CC2(O)P)S1: 186
CC(=O)P(O)O.C[C@H]1C[C@H](Br)C1 → C[C@@H]1C[C@@H](Br)[C@H]1[C@](C)(O)P(O)O: 307
C=C1NCS1.NOC(=S)Cl → S=C(Cl)ONCC1NCS1: 315
OCC1OCO1.PCS/C=C/S → OCC1(C(S)CSCP)OCO1: 355